Loss of hydrogen sulfide, calculated barrier and reaction energy (gas phase, electronic energies; products apart; closed-shell steps only)

(barrier, reaction energy; kcal/mol)
CC(C)(O)C=C=NCS | C=NC#CC(C)(C)O.S | 64 ± 1 | +33 ± 1
C=C(O)C(O)C/C(S)=C/C | C=C(O)C(O)C=C=CC.S | 86 ± 1 | +37 ± 1
C[C@H](CN)[C@@](C)(N)S | CC(=N)C(C)CN.S | 38 ± 1 | +12 ± 1
CO[C@H](C)[C@H](C)[C@](C)(N)S | CO[C@H](C)[C@H](C)C(C)=N.S | 34 ± 1 | +12 ± 1
CC(S)COC(=S)Cl | C=CCOC(=S)Cl.S | 80 ± 1 | +23 ± 1
CC(=O)/C(=C(\O)F)C(O)S | CC(=O)/C(C=O)=C(\O)F.S | 55 ± 1 | +22 ± 1
C[C@H](S)/C(Br)=C(\Br)[C@](C)(O)Br | C=C/C(Br)=C(\Br)C(C)(O)Br.S | 62 ± 2 | +18 ± 1
CC(=O)/C(=C(\O)F)C(O)S | CC(=O)/C(=C/O)C(=O)F.S | 57 ± 1 | -2 ± 1
O=C=C(O)CSSC1(S)NN1 | O=C=C(O)CSSC1=NN1.S | 67 ± 1 | +21 ± 1
CC(C)C(N)C(=S)S | CC(C)C1NC1=S.S | 69 ± 1 | +38 ± 1
C[C@H](ON)C1=C[C@@]1(O)S | C/C(ON)=C1C=C/1O.S | 55 ± 1 | +32 ± 1
OCC(S)CCF | OC/C=C/CF.S | 77 ± 1 | +24 ± 1